Lowest calculated barriers found (electronic energies, gas phase; products apart; closed-shell steps only; from a machine-learned potential)

Reactions of CC(C)[C@H]1CC[C@H]1CN

| product | barrier (kJ/mol) | reaction energy (kJ/mol) | kind |
|---|---|---|---|
| C=CC(C)C.C=CCN | 284 ± 9 | 92 ± 3 | retro-[2+2] cycloaddition |
| C=C1CCC1C(C)C.N | 319 ± 3 | 59 ± 3 | loss of ammonia |
| CC(C)C1C=CC1.[CH2-][NH3+] | 385 ± 3 | 390 ± 3 |  |
| C=N.CC(C)C1CCC1 | 441 ± 3 | 92 ± 3 |  |


Reactions of CC(O)C1(C#N)CC1

| product | barrier (kJ/mol) | reaction energy (kJ/mol) | kind |
|---|---|---|---|
| CC=O.N=C=C1CC1 | 254 ± 2 | 222 ± 2 | loss of acetaldehyde |
| C=CC1(C#N)CC1.O | 306 ± 2 | 71 ± 2 | loss of water |
| C=CO.N=C=C1CC1 | 330 ± 2 | 260 ± 2 |  |
| CC=O.N#CC1CC1 | 363 ± 2 | 67 ± 2 | loss of acetaldehyde |
| C.N#CC1(C=O)CC1 | 367 ± 2 | 49 ± 2 | loss of methane |
| C[C@]1(O)C[C@]1(C)C#N | 427 ± 9 | -5 ± 2 |  |


Reactions of C=C(O)[C@H]1C(=N)[C@H](C)C1=O

| product | barrier (kJ/mol) | reaction energy (kJ/mol) | kind |
|---|---|---|---|
| C/C(O)=C\C(=O)C(C)C#N | 184 ± 3 | -107 ± 3 |  |
| C=C(O)/C=C(/[O-])C(C)C#[NH+] | 191 ± 3 | 187 ± 3 | ring opening |
| CC(=O)[C@H]1C(=N)[C@H](C)C1=O | 252 ± 3 | -42 ± 3 | [1,3] hydrogen shift |
| C=C=O.CC1C(=N)CC1=O | 384 ± 3 | 77 ± 3 | loss of ketene |